Calculated relative energies of isomers, kcal/mol (gas phase, electronic energies; best shapes found; from a machine-learned potential)

| isomer | energy |
|---|---|
| CC(=C=O)C(=O)NCCS | 0.0 |
| CC(=C=O)C(=S)NCCO | 10.1 ± 0.7 |
| CC(=C=O)C(=S)OCCN | 16.0 ± 0.7 |
| CC(=C=O)C1(S)NCCO1 | 23.6 ± 0.7 |
| CC1=C(O)N2CCOC12S | 34.9 ± 0.7 |
| C[C@@H](C#[O+])[C@@]1([S-])NCCO1 | 51.9 ± 0.7 |
| C[C@@H](C#[O+])[C@]1([S-])NCCO1 | 62.8 ± 2.2 |

| isomer | energy |
|---|---|
| CN/C(C)=C(/CO)OC(N)=O | 0.0 |
| C=N/C(C)=C(\CO)C(N)(O)O | 25.9 ± 0.8 |
| C/N=C(\C)[C@@]1(CO)O[C@@]1(N)O | 29.0 ± 0.8 |